Calculated reaction energies (gas phase, no zero-point energy; products apart; closed-shell steps only; from a machine-learned potential, ±0.6 kcal/mol)

Reactions of CCO/N=C/C(Cl)Cl

| product | reaction energy (kcal/mol) | kind |
|---|---|---|
| C=C.O=NCC(Cl)Cl | 35.3 | loss of ethylene |
| CCONC=C(Cl)Cl | 12.4 | [1,3] hydrogen shift |